Calculated reactions (electronic energies, gas phase; closed-shell steps only; machine-learned potential, ±0.7 kcal/mol)

reaction, barrier (kcal/mol)
F/C=N/C1NN([SiH3])N=C1F -> Fc1cnn([SiH3])n1.N=CF | 43.2
F/C=N/C1NN([SiH3])N=C1F -> F/C=N/[C@@H]1N[N+](=[SiH2])[N-][C@H]1F | 56.2
F/C=N/C1NN([SiH3])N=C1F -> FCN1[SiH2]N2N=C(F)C1N2 | 57.5
F/C=N/C1NN([SiH3])N=C1F -> F/C=N/C1=C(F)[N-][NH+]([SiH3])N1 | 59.4
F/C=N/C1NN([SiH3])N=C1F -> N=C(/N=C/F)C(F)/N=N\[SiH3] | 68.5
F/C=N/C1NN([SiH3])N=C1F -> NC(/N=C/F)=C(F)\N=N\[SiH3] | 72.3